Dissociation: 4 computed examples (gas phase, electronic energies; products in contact; closed-shell steps only)

(barrier, reaction energy; kcal/mol)
- CC(=C=O)OC1CN1 → C1=[NH+]C1.CC([O-])=C=O: 61.7 ± 2.1, +59.5 ± 2.1
- C=C(C)/C=C/SNC#CO → C=C(C)/C=C/[S-].N=C=C=[OH+]: 38.3 ± 2.1, +36.8 ± 2.1
- CC(=S)CON → C=C(C)[S-].[NH2+]=O: 26.7 ± 0.4, +24.9 ± 0.4
- CCCC(OC)SNO → CCC/C=[O+]/C.ON[S-]: 60.2 ± 2.1, +56.0 ± 2.1